Computed activation energies (gas phase, no zero-point energy; relative to separate molecules; closed-shell steps only; machine-learned potential)

C[C@@H]1O[C@:1]12[C@@H](C)S[S:2]2 → C[C@@H]1[O+]=[C:1]1[C@@H](C)S[S-:2] (ring opening): broken C1–S2; activation energy 46.1 ± 0.6 kcal/mol

C[C@H]1SS[C@]12[C@H:2]([CH3:1])[O:3]2 → C[C@H]1SS[C@@]1([CH:2]=[CH2:1])[OH:3] (rearrangement): broken C1–H4, C2–O3; formed O3–H4; activation energy 59.5 ± 0.6 kcal/mol

C(=N/[CH2:2][OH:3])/[CH3:1] → C(N=[CH2:2])=[CH2:1].[OH2:3] (loss of water): broken C1–H4, C2–O3; formed O3–H4; activation energy 55.7 ± 0.4 kcal/mol

CC[CH2:1][C@:2](C[OH:3])(SC)[C@H:4](C)[OH:5] → CC[CH2:1][C@H:4](C)[C@@:2]1(SC)C[O:3]1.[OH2:5] (loss of water): broken C1–C2, O3–H6, C4–O5; formed C1–C4, C2–O3, O5–H6; activation energy 87.1 ± 0.8 kcal/mol

CCC[C@@:1](CO)(SC)[C@@H:2](C)[OH:3] → CCC[CH:1](CO)SC.C[CH:2]=[O:3] (loss of acetaldehyde): broken C1–C2, O3–H4; formed C1–H4; activation energy 94.6 ± 0.8 kcal/mol

CCC[C@:1](SC)([C@H](C)O)[CH2:2][OH:3] → CCC[C@H:1](SC)[C@H](C)O.[CH2:2]=[O:3] (loss of formaldehyde): broken C1–C2, O3–H4; formed C1–H4; activation energy 95.8 ± 0.8 kcal/mol

C[C:2]1(C#[CH:1])NC[N:3]1[SiH3:4] → C[C:2](=C=[CH2:1])NC[N:3]=[SiH2:4] (rearrangement): broken C2–N3, Si4–H5; formed C1–H5; activation energy 44.0 ± 0.6 kcal/mol

C#C[C:1]1(C)[NH:2][CH2:3][N:4]1[SiH3] → C#C[C:1](C)=[NH:2].[SiH3][N:4]=[CH2:3] (retro-[2+2] cycloaddition): broken C1–N4, N2–C3; activation energy 44.5 ± 0.6 kcal/mol

C#C[C:1]1(C)[NH:2]C[N:3]1[SiH3:4] → C#C/[C:1](C)=[N:3]\C[NH:2][SiH3:4] (rearrangement): broken C1–N2, N3–Si4; formed N2–Si4; activation energy 48.6 ± 0.6 kcal/mol

C#C[C:1]1(C)[NH:2][CH2:3][N:4]1[SiH3] → C#C/[C:1](C)=[N:4]\[SiH3].[NH:2]=[CH2:3] (retro-[2+2] cycloaddition): broken C1–N2, C3–N4; activation energy 50.3 ± 0.6 kcal/mol

C#C[C:1]1(C)[NH:2][CH2:3][N:4]1[SiH3] → C#C/[C:1](C)=[N:4]/[SiH3].[NH:2]=[CH2:3] (retro-[2+2] cycloaddition): broken C1–N2, C3–N4; activation energy 50.9 ± 0.6 kcal/mol

FC#C[C:1]12[CH-][S+:2]1[O:3]2 → FC#C[C:1](C=[S:2])=[O:3] (rearrangement): broken C1–S2, S2–O3; activation energy 25.1 ± 2.1 kcal/mol

F[C:1]#C[C:2]12[CH-][S+:3]1[O:4]2 → F[C:1]1=C=[C:2](C=[S:3])[O:4]1 (rearrangement): broken C2–S3, S3–O4; formed C1–O4; activation energy 67.3 ± 2.2 kcal/mol

C=[C:1]([OH:2])[CH:3](C#[N:4])CF → C=[C:1]=[O:2].FC[CH:3]=C=[NH:4] (loss of ketene): broken C1–C3, O2–H5; formed N4–H5; activation energy 57.0 ± 0.6 kcal/mol

C=C(O)[CH:1](C#N)[CH2:2][F:3] → C=C(O)[C:1](C#N)=[CH2:2].[FH:3] (loss of hydrogen fluoride): broken C1–H4, C2–F3; formed F3–H4; activation energy 62.2 ± 0.6 kcal/mol

C=[C:1]([OH:2])[CH:3](C#N)CF → C=[C:1]=[C:3](C#N)CF.[OH2:2] (loss of water): broken C1–O2, C3–H4; formed O2–H4; activation energy 70.0 ± 0.6 kcal/mol

N#CC(CF)[C:2](=[CH2:1])[OH:3] → N#CC(CF)[C:2]#[CH:1].[OH2:3] (loss of water): broken C1–H4, C2–O3; formed O3–H4; activation energy 83.9 ± 0.6 kcal/mol

C=CC(C=[S:3])=[CH2:2].CN(C1NS1)[OH:1] → C=C/C(=C/[SH:3])[CH2:2][O:1]N(C)C1NS1 (addition): broken O1–H4; formed O1–C2, H4–S3; activation energy 21.7 ± 0.8 kcal/mol

CN(O)C1S[NH:1]1.S=CC(C=[CH2:2])=[CH2:3] → CN(O)C1S[N:1]1[CH2:2]/C=C(/C=S)[CH3:3] (addition): broken N1–H4; formed N1–C2, H4–C3; activation energy 41.6 ± 0.9 kcal/mol

C=CC(C=[S:3])=[CH2:2].CN(C1NS1)[OH:1] → C=C/C(=C/[S:3][O:1]N(C)C1NS1)[CH3:2] (addition): broken O1–H4; formed O1–S3, H4–C2; activation energy 50.7 ± 0.9 kcal/mol

NC(C1([OH:2])CCOC1)=[CH2:1] → [NH2+]=C(C1([O-:2])CCOC1)[CH3:1] ([1,4] hydrogen shift): broken O2–H3; formed C1–H3; activation energy 46.1 ± 0.6 kcal/mol

C=C(N)[C:1]1([OH:2])CCO[CH2:3]1 → C=C(N)[C:1]1=[CH:3]OCC1.[OH2:2] (loss of water): broken C1–O2, C3–H4; formed O2–H4; activation energy 68.5 ± 0.6 kcal/mol

C=C(N)[C:1]1([OH:2])COC[CH2:3]1 → C=C(N)[C:1]1=[CH:3]COC1.[OH2:2] (loss of water): broken C1–O2, C3–H4; formed O2–H4; activation energy 71.4 ± 0.6 kcal/mol

C=C(N)[C:1]1([OH:2])COC[CH2:3]1 → C=C(N)[C:1](COC[CH3:3])=[O:2] (rearrangement): broken C1–C3, O2–H4; formed C3–H4; activation energy 80.9 ± 0.6 kcal/mol

C=C(N)C1(O)C[O:3][CH2:2][CH2:1]1 → C=C(N)C(O)(C[OH:3])[CH:1]=[CH2:2] (rearrangement): broken C1–H4, C2–O3; formed O3–H4; activation energy 82.9 ± 0.6 kcal/mol